Calculated start, saddle point and product (gas phase, no zero-point energy; from a machine-learned potential, ±0.5 kcal/mol)

CCC1=C(C)C=C(C)C1 → CCC1C=C(C)C=C1C ([1,5] hydrogen shift)

Reactant (Å):
C 2.643 0.038 -1.097
C 1.227 -0.111 -1.653
C 0.180 -0.055 -0.587
C -0.452 -1.077 0.029
C -0.288 -2.542 -0.207
C -1.374 -0.528 1.034
C -1.309 0.816 1.041
C -2.063 1.775 1.897
C -0.309 1.241 0.002
H 3.383 0.033 -1.898
H 2.871 -0.779 -0.415
H 2.751 0.971 -0.545
H 1.042 0.682 -2.383
H 1.151 -1.053 -2.197
H 0.105 -3.036 0.683
H -1.247 -3.010 -0.435
H 0.394 -2.746 -1.030
H -2.007 -1.132 1.670
H -1.383 2.405 2.473
H -2.711 1.249 2.595
H -2.683 2.442 1.295
H 0.503 1.826 0.446
H -0.768 1.877 -0.761

Transition state (Å), 34 kcal/mol above it:
C 2.580 -0.094 -1.337
C 1.099 -0.022 -1.701
C 0.180 0.052 -0.512
C -0.331 -1.012 0.265
C 0.125 -2.437 0.196
C -1.324 -0.495 1.103
C -1.482 0.882 0.910
C -2.381 1.796 1.682
C -0.576 1.267 -0.091
H 3.202 -0.184 -2.226
H 2.780 -0.948 -0.691
H 2.886 0.805 -0.801
H 0.922 0.841 -2.344
H 0.824 -0.900 -2.286
H 0.598 -2.756 1.125
H -0.714 -3.106 0.010
H 0.847 -2.582 -0.606
H -1.857 -1.070 1.849
H -1.847 2.304 2.487
H -3.199 1.236 2.131
H -2.814 2.564 1.041
H 0.624 0.924 0.333
H -0.485 2.223 -0.583

Product (Å), at 3 kcal/mol:
C 2.381 -0.457 -1.633
C 1.002 0.178 -1.508
C 0.554 0.414 -0.058
C -0.026 -0.797 0.643
C 0.683 -2.101 0.804
C -1.261 -0.492 1.082
C -1.602 0.891 0.722
C -2.898 1.544 1.066
C -0.557 1.419 0.060
H 2.647 -0.606 -2.679
H 2.436 -1.424 -1.138
H 3.137 0.188 -1.184
H 1.014 1.140 -2.023
H 0.248 -0.433 -2.011
H 1.675 -1.963 1.235
H 0.118 -2.766 1.454
H 0.816 -2.603 -0.155
H -1.918 -1.160 1.623
H -3.043 1.573 2.147
H -3.739 0.991 0.644
H -2.934 2.564 0.689
H 1.424 0.766 0.513
H -0.496 2.421 -0.342

Bond lengths, start to saddle to product (Å; atoms in order): C9–H22 1.09, 1.32, 2.13; C3–H22 2.17, 1.29, 1.10


CC1=C=NSC(C)O1 → CC(=O)C#N.CC=S (retro-[4+2] cycloaddition)

Reactant (Å):
C -1.678 -0.010 1.795
C -0.355 -0.188 1.158
C 0.874 -0.111 1.715
N 2.037 0.228 1.382
S 1.792 1.158 -0.163
C 0.852 -0.216 -0.876
C 0.439 0.102 -2.293
O -0.358 -0.549 -0.149
H -2.247 -0.939 1.779
H -2.247 0.742 1.249
H -1.553 0.304 2.828
H 1.496 -1.095 -0.821
H 1.317 0.225 -2.922
H -0.154 1.015 -2.318
H -0.163 -0.718 -2.681

Transition state (Å), 4 kcal/mol above it:
C -1.680 -0.078 1.815
C -0.364 -0.181 1.147
C 0.883 -0.141 1.731
N 2.057 0.028 1.720
S 1.798 1.378 -0.377
C 0.883 -0.059 -0.911
C 0.427 0.090 -2.347
O -0.359 -0.363 -0.174
H -2.255 -0.994 1.678
H -2.250 0.744 1.385
H -1.545 0.095 2.879
H 1.517 -0.936 -0.781
H 1.290 0.136 -3.005
H -0.160 0.998 -2.465
H -0.187 -0.769 -2.614

Product (Å), at -37 kcal/mol:
C -1.656 0.608 1.697
C -1.134 -0.524 0.874
C 0.141 -1.116 1.350
N 1.144 -1.571 1.706
S 0.842 2.022 -0.666
C 1.502 0.597 -1.053
C 1.033 -0.309 -2.138
O -1.653 -0.977 -0.113
H -2.566 0.993 1.250
H -0.897 1.388 1.754
H -1.844 0.257 2.712
H 2.355 0.239 -0.480
H 1.858 -0.521 -2.821
H 0.199 0.123 -2.682
H 0.729 -1.264 -1.704

Bond lengths, start to saddle to product (Å; atoms in order): N4–S5 1.82, 2.51, 4.32; C6–O8 1.45, 1.48, 3.65